Calculated relative energies of isomers, kcal/mol (electronic energies, gas phase; best shapes found; machine-learned potential)

CC1=C(O)[C@@H](C)[C@H]1CNC=S  0.0
CC1=C(O)[C@@H](C)[C@@]12CN[C@H]2S  19.2 ± 0.8
CC1=C(O)[C@@H](C)[C@@]12C[NH2+][C@H]2[S-]  34.0 ± 0.8

C[C@H]1SSN[Si@@H](O)C[C@H]1Cl  0.0
C[C@@H](S)[C@H](Cl)C/[Si](O)=N\S  42.7 ± 2.1
C[C@@H](S)[C@H](Cl)C[Si@H](O)N=S  46.4 ± 2.1

COC(O)/C=C(N)\C=C/F  0.0
COC(O)/C=N\C=C/CF  7.9 ± 0.7
CO[C@@H](O)[C@H]1N=C1CCF  17.6 ± 0.7
CO[C@@H](O)[C@H]1N/C1=C\CF  24.1 ± 0.7

C[N+](=N)C[S-]  0.0
CN1CSN1  3.3 ± 0.4
CN1CS1=N  5.8 ± 0.4
C=[N+](C)N[S-]  7.9 ± 0.4